Retro-[4+2] cycloaddition, calculated barrier (gas phase, electronic energies; closed-shell steps only)

(barrier; kcal/mol)
CN1CC(CO)C=C(Br)O1 | C=NC.O=C(Br)/C=C/CO | 23 ± 1
C/N=C1/OC(Cl)=C(C)NS1 | CC(=N)C(=O)Cl.CN=C=S | 29 ± 1
COC1(C)CSOC=C1C | C=S.CO/C(C)=C(\C)C=O | 35 ± 1
CC1=C(CO)OCOC1 | C=C(C)C(=O)CO.C=O | 36 ± 1
CCC1=COCOC1O | C=O.CC/C(C=O)=C/O | 37 ± 1
CCC1=COCOC1O | C=O.CC/C(C=O)=C\O | 37 ± 1
FC1C=NSCO1 | C=O.F/C=C/N=S | 55 ± 2
FC1C=NSCO1 | C=O.F/C=C\N=S | 59 ± 2
C=NC1=NNCCN1C | C=C.C=N/C(N=N)=N\C | 64 ± 1
CN1CC(C)(S)SN=C1F | C/N=C(\F)N=S.C=C(C)S | 67 ± 2